Isomers, calculated energies in kJ/mol (electronic energies, gas phase; best shapes found; ±2 kJ/mol)

isomer,energy
B/C=C(/N)[C@@H]1C[C@@H]1C,0
BC/C(N)=C\CC=C,36
BCC(=N)[C@@H]1C[C@@H]1C,37
[BH2-]=C/C([NH3+])=C\CC=C,137

isomer,energy
C=NC(C[SiH3])P(N)O,0
NP(/C=C/[SiH3])NCO,44
C=NP(N)C(O)C[SiH3],57
NPC(C[SiH3])/N=C/O,62
NP1C(C[SiH3])N1CO,90
N=PC(C[SiH3])NCO,141

isomer,energy
COP(F)CC=O,0
COC(=O)CPF,18
CO/C(O)=C\PF,116
COC1(O)CP1F,138

isomer,energy
C=C/N=C(/Cl)Br,0
ClC1=NCC1Br,20
ClC1CN=C1Br,27
C=N/C=C(\Cl)Br,35
Cl[C@@]1(Br)[C@@H]2CN21,137

isomer,energy
CC(F)O/C=C/C=O,0
CC(F)O/C=C\C=O,8
C[C@@H](F)O[C@H]1C=CO1,109

isomer,energy
CC[Si@]1(C)C=C[C@](C)([SiH3])CO1,0
C=C(C)/C=C(\O[SiH3])[SiH](C)CC,106
CC[Si@@H](C)C1=C[C@](C)([SiH3])CO1,167
CC/C([SiH3])=C\C(=O)[SiH](C)CC,186
CC[Si@@H](C)[C@H]1OC=C(C)[C@H]1[SiH3],189
CC[Si@@H](C)[C@@H]1OC[C@@]2(C)[SiH2][C@@H]12,236